Computed barriers for different R in [R]CN=C=S with hydrogen cyanide (addition) (gas phase, electronic energies; relative to separate molecules; lowest routes found; from a machine-learned potential)

R = trifluoromethoxy: C#N.FC(F)(F)OCN=C=S → N=CC(=S)/N=C\OC(F)(F)F

barrier, reaction energy (kcal/mol)
mercapto: 43.8 ± 0.5, +0.2 ± 0.5
allyl: 45.5 ± 0.6, +5.9 ± 0.6
H: 46.3 ± 0.4, +8.7 ± 0.5
isopropyl: 44.6 ± 0.6, +5.9 ± 0.6
4-chlorophenyl: 44.3 ± 0.9, +3.0 ± 0.9
methoxymethyl: 46.5 ± 0.6, +6.7 ± 0.6
4-aminophenyl: 44.4 ± 0.9, +1.0 ± 0.9
chloro: 44.5 ± 0.5, +2.1 ± 0.5
carboxy: 44.1 ± 0.6, +9.5 ± 0.6
2-furyl: 42.8 ± 0.8, +1.9 ± 0.8
bromo: 44.0 ± 0.5, +2.9 ± 0.5
trifluoromethoxy: 46.4 ± 0.8, +1.4 ± 0.8
trifluoromethyl: 47.1 ± 0.7, +11.9 ± 0.7
4-pyridyl: 45.4 ± 0.8, +4.3 ± 0.8
dimethylphosphino: 44.1 ± 0.6, +7.8 ± 0.6
methyl: 44.7 ± 0.5, +5.3 ± 0.5